Isomers, calculated energies in kcal/mol (electronic energies, gas phase; best shapes found; from a machine-learned potential, ±0.6 kcal/mol)

CN1CN[C@@](C)(Br)[Si@@H]1O  0
CC(Br)NCN(C)[SiH]=O  26
C=NCNC(C)(Br)[SiH2]O  34

COC(=O)C(C)N(C)CBr  0
CO[C@@H]1OCN(CBr)[C@@H]1C  14
C=NCO[C@@H](OC)[C@@H](C)Br  30

CC=C=C=S  0
S=C=C1CC1  7
S[C@@H]1C2=C[C@H]21  49
S[C]C1=CC1  66

C1=C[C@@H]2C[C@H](C1)CS2  0
C1=C[C@@H]2SC[C@@H]2CC1  13
CSC1C=CCC=C1  13
CSC1=C[C@@H]2C[C@@H]2C1  23
CS[C@@H]1[C@@H]2C=CC[C@@H]21  27